Easiest reactions found, calculated (gas phase, electronic energies; reactants and products apart; closed-shell steps only; machine-learned potential)

Start: C[C@]1(F)[C@H](F)[C@@H]1S

| product | barrier (kcal/mol) | reaction energy (kcal/mol) |
|---|---|---|
| C/C(F)=C\C=S.F | 49 ± 1 | -8 ± 1 |
| CC(F)(F)/C=C\S | 51 ± 1 | -22 ± 1 |
| CC(F)(S)/C=C\F | 59 ± 2 | -10 ± 1 |
| CC1=C(S)C1F.F | 70 ± 1 | 20 ± 1 |
| CC1=C(F)C1S.F | 80 ± 1 | 34 ± 1 |

Start: CC(C)(C)[C@@H]1N[C@]1(C)F

| product | barrier (kcal/mol) | reaction energy (kcal/mol) |
|---|---|---|
| CC1=NC1C(C)(C)C.F | 56 ± 1 | 18 ± 1 |
| C/C(F)=N\CC(C)(C)C | 62 ± 1 | -16 ± 1 |

Start: C=C1ONCN(C)O1

| product | barrier (kcal/mol) | reaction energy (kcal/mol) |
|---|---|---|
| C=NCNOC(C)=O | 28 ± 1 | -51 ± 1 |
| CC(=O)ON(C)C=N | 33 ± 2 | -62 ± 1 |

Start: CO[C@@]1(N)OCN2O[C@]1(C)S2

| product | barrier (kcal/mol) | reaction energy (kcal/mol) |
|---|---|---|
| COC(N)(OCN=S)C(C)=O | 31 ± 2 | -22 ± 2 |
| CO[C@@]1(N)OC=NO[C@]1(C)S | 40 ± 2 | -27 ± 1 |
| COC(=N)C1(C)ON(CO)S1 | 43 ± 1 | 3 ± 1 |
| CC12ON(COC1=N)S2.CO | 50 ± 1 | 14 ± 1 |
| [CH]O[C@](N)(OC)[C@]1(C)ONS1 | 84 ± 1 | 69 ± 1 |

Start: C=C(C=N)CO.CC1CSC1=O

| product | barrier (kcal/mol) | reaction energy (kcal/mol) |
|---|---|---|
| C=C(C=N)COSCC(C)C=O | 79 ± 2 | 14 ± 1 |

Start: C=CC(OC(=O)CCC(=O)O)c1cccs1

| product | barrier (kcal/mol) | reaction energy (kcal/mol) |
|---|---|---|
| C=CC(OC(=O)CC)c1cccs1.O=C=O | 78 ± 1 | -4 ± 1 |